Loss of formaldehyde: 12 computed examples (gas phase, no zero-point energy; products apart, ions in contact; closed-shell steps only; ±0.6 kcal/mol)

reaction energy, barrier in kcal/mol
CSC(=O)N(S)CO>>C=O.CS/C(O)=N\S  34  33
C=C(OCOC)N(C)OC>>C/N=C(\C)OCOC.C=O  -33  39
C#CCC(C#C)(CN)CO>>C#CCC(=C=C)CN.C=O  22  49
CC#CC(=C=S)OC>>C=O.CC=C=C=C=S  7  54
CC(=O)N(CO)CF>>C/C(O)=N/CF.C=O  31  57
CC(=O)N(CO)CF>>C=O.CC(=O)NCF  19  59
CNC(C)(S)C(=C=O)CO>>C=O.CNC(C)(S)C=C=O  19  61
COC/[O+]=C(/CCCO)OO>>C=O.C[OH+]OC(=O)CCCO  15  61
O=C[C@H](S)[Si@@]1(P)CCCNC1>>C=O.P[Si]1(C=S)CCCNC1  35  80
CSCC(C)(CO)SC>>C=O.CSCC(C)SC  22  92
CC(C)(CO)C(=O)O>>C=O.CC(C)C(=O)O  22  95
CNC(=C=C(CO)NC)CO>>C=O.CNC=C=C(CO)NC  21  100